Calculated reaction energies (gas phase, electronic energies; reactants and products apart; from a machine-learned potential, ±0.4 kcal/mol)

SC#C[CH2:2]C(=[CH2:1])[N:3](Cl)[Cl:4] → SC#C[CH:2]1/C(=[N:3]/Cl)[CH2:1]1.[ClH:4] (loss of hydrogen chloride): broken C2–H5, N3–Cl4; formed C1–C2, Cl4–H5; ΔE = -1.7 kcal/mol

C=C(C[C:1]#C[SH:2])N(Cl)Cl → C=C(C[CH:1]=C=[S:2])N(Cl)Cl (rearrangement): broken S2–H3; formed C1–H3; ΔE = -13.5 kcal/mol

C=[C:2]=[CH2:1].O[BH2:3] → C=[CH:2][CH2:1][BH:3]O (addition): broken B3–H4; formed C1–B3, C2–H4; ΔE = -46.1 kcal/mol

C=[C:1]=[CH2:2].O[BH2:3] → C=[C:1]([CH3:2])[BH:3]O (addition): broken B3–H4; formed C1–B3, C2–H4; ΔE = -49.1 kcal/mol

C=[C:1]=[CH2:2].[BH2:3][OH:4] → C=[C:1]([CH2:2][BH2:3])[OH:4] (two become one): broken B3–O4; formed C1–O4, C2–B3; ΔE = 2.3 kcal/mol

C=C=[CH2:1].O[BH2:2] → C=C=[CH:1][BH:2]O.[H:3][H:4] (exchange): broken C1–H3, B2–H4; formed C1–B2, H3–H4; ΔE = -4.4 kcal/mol

C=C=[CH2:1].[BH2:2][OH:3] → C=C=[CH:1][BH2-:2][OH2+:3] (addition): broken C1–H4; formed C1–B2, H4–O3; ΔE = 15.8 kcal/mol

B[OH:3].C=[C:2]=[CH2:1] → B[O:3][CH2:1][CH:2]=C (addition): broken O3–H4; formed C1–O3, C2–H4; ΔE = -23.7 kcal/mol

CC1=[CH:1][CH2:2]C(Cl)=N1 → CC1=NC(Cl)=[CH:2][CH2:1]1 ([1,5] hydrogen shift): broken C2–H3; formed C1–H3; ΔE = 1.4 kcal/mol

CC1=C[CH2:1][C:2](Cl)=N1 → CC1=N[CH:2](Cl)[CH:1]=C1 ([1,5] hydrogen shift): broken C1–H3; formed C2–H3; ΔE = 2.1 kcal/mol

ClC1=[N:3][C:2]([CH3:1])=CC1 → ClC(CC=[C:2]=[CH2:1])=[NH:3] (rearrangement): broken C1–H4, C2–N3; formed N3–H4; ΔE = 29.8 kcal/mol